Computed reactant, transition state and product (electronic energies, gas phase; from a machine-learned potential, ±0.2 kcal/mol)

OC1C=CCC1 → OC1=CC=CC1.[H][H] (loss of hydrogen)

14
reactant, positions in Å
C -1.5 -0.1 0.3
C -0.6 -1.1 0.3
C 0.8 -0.7 0.1
C 0.6 0.8 -0.4
C -0.8 1.2 0.0
O 1.5 -1.5 -0.7
H -2.5 -0.1 0.5
H -0.9 -2.1 0.6
H 1.3 -0.6 1.1
H 1.4 1.4 -0.1
H 0.7 0.7 -1.5
H -0.7 1.8 1.0
H -1.2 1.9 -0.7
H 2.4 -1.3 -0.8

14
transition state, 61.6 kcal/mol above the reactant
C -1.5 -0.0 0.1
C -0.7 -1.1 0.1
C 0.7 -0.7 -0.0
C 0.6 0.7 -0.7
C -0.7 1.1 -0.0
O 1.7 -1.5 -0.2
H -2.5 -0.1 0.4
H -0.9 -2.2 0.4
H 0.7 0.2 1.3
H 1.4 1.3 -0.6
H 0.4 0.5 -1.8
H 0.1 0.9 1.2
H -1.1 2.1 -0.2
H 2.5 -1.0 -0.2

14
product, 28.1 kcal/mol relative to the reactant
C -1.6 -0.0 0.0
C -0.7 -1.2 0.1
C 0.5 -0.8 -0.4
C 0.5 0.6 -0.8
C -0.9 1.0 -0.4
O 1.6 -1.6 -0.6
H -2.6 -0.0 0.4
H -0.9 -2.2 0.4
H 1.0 0.5 2.4
H 1.3 1.2 -0.2
H 0.7 0.8 -1.9
H 0.5 1.0 2.2
H -1.3 2.0 -0.6
H 2.3 -1.1 -0.9

Bond lengths, start to saddle to product (Å; atoms in order): C3–H9 1.10, 1.59, 3.20; C5–H12 1.09, 1.51, 3.02; H9–H12 3.20, 0.96, 0.74